Calculated relative energies of isomers, kcal/mol (electronic energies, gas phase; best shapes found)

C=C1CCC[BH-]2[NH2+]C21C  0.0
C=C1CCC[BH2-][NH+]=C1C  3.2 ± 0.6
CC12CCC[BH-]3[NH+]1C32C  10.4 ± 0.6

N/C(=N\F)NC(=O)C1=C(Cl)[SiH2]1  0.0
N=C(/N=C(\O)C1=C(Cl)[SiH2]1)NF  15.8 ± 0.8
N/C(=N\C(=O)C1=C(Cl)[SiH2]1)NF  16.6 ± 0.8

C=CC(O)Br  0.0
O[C@H]1C[C@@H]1Br  11.1 ± 0.3
C[C@H]1O[C@H]1Br  11.3 ± 0.3

C#CC(O)C/C=C\C=O  0.0
C#C/C(O)=C\C=C\CO  1.4 ± 0.4
C#C[C@H](O)/C=C/[C@@H]1CO1  23.7 ± 0.4
C=C1O[C@@H]1/C=C/[C@@H]1CO1  24.8 ± 0.4
C#CC(O)C=C=CCO  25.2 ± 0.4

ClC1CCC=C1Br  0.0
C=C/C=C(/Br)CCl  17.0 ± 0.5
Cl/C=C(/Br)C1CC1  26.6 ± 0.5
Cl/C=C1\CC1CBr  34.2 ± 0.5

C=CC(O)Oc1ccccc1  0.0
O=C1C=CC=CC1C/C=C/O  12.4 ± 0.5
C=CC1O[C@H]2C=CC=C[C@@H]2O1  35.7 ± 0.5
O[C@H]1OC2=C[C@@H]3C=C[C@H]2C[C@@H]31  66.3 ± 0.5
O[C@H]1OC2=C[C@H]3C=C[C@@H]2C[C@H]31  68.5 ± 0.5